Computed barriers for different R in [R]CF with hydrogen cyanide (electronic energies, gas phase; relative to separate molecules; closed-shell steps only; lowest routes found)

R = isopropyl: C#N.CC(C)CF → CC(C)C/N=C\F

barrier, kJ/mol
C#N.C=CCF → C=CC/N=C\F: 241 ± 2
C#N.FCC1CCC1 → F/C=N\CC1CCC1: 300 ± 2
C#N.CC(C)CF → CC(C)C/N=C\F: 308 ± 2
C#CCCF.C#N → C#CCC/N=C\F: 314 ± 2
C#N.O=C(O)CCF → O=C(O)CC/N=C\F: 315 ± 2
C#N.N#CCF → N#CC/N=C\F: 317 ± 2
C#N.CF → C/N=C\F: 319 ± 1
C#N.O=C(O)CF → O=C(O)C/N=C\F: 330 ± 2